[R]CSC(=O)CO: computed barriers against R (gas phase, no zero-point energy; products apart; closed-shell steps only; lowest routes found; from a machine-learned potential, ±0.6 kcal/mol)

R = phenyl: O=C(CO)SCc1ccccc1 → O=C=CO.SCc1ccccc1

barrier, reaction energy (kcal/mol)
dihydroxyboryl: 67, 44
allyl: 66, 49
2-furyl: 68, 49
oxiranyl: 67, 48
phenyl: 68, 49